Easiest reactions found, calculated (electronic energies, gas phase; products apart)

Start: C=C(N)C/C(F)=C\C
  C=C[C@@]1(F)C[C@]1(C)N   energy change 60 ± 2 kJ/mol, barrier 191 ± 3 kJ/mol
  C=C(F)CC.C=C=N   energy change 123 ± 2 kJ/mol, barrier 268 ± 2 kJ/mol
  C/C=C(/F)CC(C)=N   energy change -14 ± 2 kJ/mol, barrier 273 ± 2 kJ/mol
  C=C(N)C=C=CC.F   energy change 93 ± 2 kJ/mol, barrier 300 ± 2 kJ/mol
  C#CN.C=C(F)CC   energy change 182 ± 2 kJ/mol, barrier 323 ± 2 kJ/mol

* * *

Start: C=C1CCC1(CN)CF
  C=N.CC1=C(CF)CC1   energy change 99 ± 3 kJ/mol, barrier 215 ± 3 kJ/mol
  C=C1CCC2(CN2)C1.F   energy change 11 ± 3 kJ/mol, barrier 268 ± 3 kJ/mol
  NC[C@@]1(CF)C[C@H]2C[C@H]21   energy change 35 ± 3 kJ/mol, barrier 321 ± 9 kJ/mol
  C=C1CCC1CF.C=N   energy change 104 ± 3 kJ/mol, barrier 431 ± 3 kJ/mol
  FC[C@@]12CC[C@H]1CNC2   energy change 61 ± 3 kJ/mol, barrier 437 ± 3 kJ/mol

* * *

Start: CC(C)C/C(O)=C1/CNC1=S
  CC(C)C/C(O)=C1/CN=C1S   energy change 56 ± 3 kJ/mol, barrier 208 ± 3 kJ/mol
  CC(C)CC(=O)C1=C([S-])[NH2+]C1   energy change 53 ± 3 kJ/mol, barrier 256 ± 3 kJ/mol
  C=N.CC(C)CC(O)=C=C=S   energy change 170 ± 3 kJ/mol, barrier 306 ± 9 kJ/mol
  C=C(C)C.O/C=C1\CNC1=S   energy change 120 ± 3 kJ/mol, barrier 340 ± 9 kJ/mol